Calculated barriers (electronic energies, gas phase; relative to separate molecules; closed-shell steps only; machine-learned potential)

# CPC1CCN1C

| product | barrier (kJ/mol) | kind |
|---|---|---|
| C=CPC.C=NC | 240 ± 9 | retro-[2+2] cycloaddition |
| C/N=C/PC.C=C | 250 ± 9 | retro-[2+2] cycloaddition |

---

# O=C1[C@H]2O[C@@H]12.OOCC1CC1

| product | barrier (kJ/mol) | kind |
|---|---|---|
| O=C(OOCC1CC1)C1CO1 | 103 ± 2 |  |

---

# CC#C/C=C/N.O[C@@H]1CO[C@H]1Cl

| product | barrier (kJ/mol) | kind |
|---|---|---|
| CC#CC[C@@H](N)O[C@@H]1CO[C@H]1Cl | 164 ± 4 | addition |
| CC#C[C@H](CN)O[C@@H]1CO[C@H]1Cl | 248 ± 4 | addition |